Computed activation energies (gas phase, no zero-point energy; relative to separate molecules; closed-shell steps only)

product, barrier (kcal/mol)

C=CC(=C)OC(=C)CC
C=C(CC)OC1=CCC1	46.0 ± 0.5
C#CC=C.CCC(C)=O	60.1 ± 0.4
C=C[C-]1CCC(CC)=[O+]1	63.2 ± 2.0
C#CCC.C=CC(=C)O	80.8 ± 0.4
C=C=CC.C=CC(=C)O	82.0 ± 0.4

F[C@@]1(Br)O[C@@]2(S)O[C@H]21
O=C(F)C(Br)C(=O)S	19.9 ± 0.6
O[C@@H]1C(=S)O[C@@]1(F)Br	23.4 ± 0.6
O=C[C@]1(S)O[C@@]1(F)Br	39.8 ± 0.6
O=C(S)O/C=C(\F)Br	42.8 ± 0.6

CC(Cl)C1(S)COC1
CC1COCC1=S.Cl	54.5 ± 0.6
C=CC1(S)COC1.Cl	55.6 ± 0.6
C[C@@H](Cl)[C@@]1(CS)CO1	64.9 ± 0.6
C=C(S)C(C)Cl.C=O	67.8 ± 0.6
CC(Cl)=C1COC1.S	77.3 ± 2.1
CCCl.S=C1COC1	83.2 ± 0.6

FC1(Cl)O[SiH2]1
O=C(F)[SiH2]Cl	27.5 ± 0.4
O=C(Cl)[SiH2]F	32.7 ± 0.3

CCC(O)(CC)C1(N)CN1
CCC(O)(CC)C(=N)CN	59.9 ± 0.7
CC.CCC(=O)C1(N)CN1	84.1 ± 0.7

CC(C)(O)/N=C(\N)NO
CC(C)=NC(=N)NO.O	32.4 ± 0.7
CC(C)(O)N/C(N)=N/O	48.1 ± 0.6
CC(C)(O)/N=C(\[NH-])[NH2+]O	49.5 ± 0.6
CC(C)(O)/N=C(\[NH3+])[N-]O	52.7 ± 0.6
CC(C)=O.N=C(N)NO	56.8 ± 0.6

COC(=C=S)C#CF
C=[O+]/C(C#CF)=C/[S-]	37.2 ± 0.6
C=O.FC=C=C=C=S	45.9 ± 0.6
C=O.FC#CC#CS	50.1 ± 0.6

C=C(OC)PBr.NCCOOBr
C=C(OC)[PH](Br)(OBr)OCCN	15.5 ± 0.8
C/[O+]=C(/COOCCN)PBr.[Br-]	21.6 ± 2.2
CO[C-](C[NH2+]CCOOBr)PBr	31.4 ± 0.8
COC(C)(NCCOOBr)PBr	52.0 ± 0.8

C=C=NC(SC(=C)N)N(C)N
C=C(CC(N)=S)/N=C/N(C)N	12.7 ± 0.8
C#C/N=C/SC(=C)N.CNN	52.8 ± 0.8

C=NC#CC(=C)C(=O)OC
C=C(C#N)C(=C)C(=O)OC	54.5 ± 0.7
C=C=C=C=NCC(=O)OC	90.4 ± 0.7

C=C(Cl)C(N)(O)SC
C=C(Cl)C(N)=O.CS	29.1 ± 0.6
C=C(Cl)C(=O)SC.N	37.2 ± 0.6
C/C(Cl)=C(/N)O.C=S	37.7 ± 0.6
C=C(Cl)C(=N)SC.O	57.1 ± 0.6

CCC(O)(CC(C)C)C(C)=O
C.CCC(=O)CC(C)C.[C-]#[O+]	70.5 ± 0.6
CC/C(=C/C(C)C)C(C)=O.O	72.3 ± 0.5